Computed reactions, easiest found (gas phase, electronic energies; relative to separate molecules)

product, barrier, reaction energy (kcal/mol)

Reactions of C1=CCC=C1.N#CCCC=C=O
N#CCC[C@H]1C(=O)[C@@H]2CC=C[C@@H]21	16.9 ± 0.9	-26.0 ± 0.8
O=C=CCCC1=N[C@H]2C=C[C@@H]1C2	27.4 ± 0.8	-3.4 ± 0.8
N#CCCC(=C=O)C1C=CCC1	43.5 ± 0.8	-18.6 ± 0.8
N#CCCC(C=O)C1C=CC=C1	47.6 ± 0.8	-22.8 ± 0.8
N#CCCC#COC1CC=CC1	47.6 ± 0.8	+15.4 ± 0.8
N=C(CCC=C=O)C1C=C=CC1	93.9 ± 0.9	+58.2 ± 2.2

Reactions of C1=CCC=C1.CC=C=O
C[C@H]1C(=O)[C@@H]2CC=C[C@H]12	16.3 ± 0.4	-25.5 ± 0.4
C[C@H]1C(=O)[C@H]2C=C[C@@H]1C2	27.3 ± 0.4	-33.8 ± 0.4
CC#COC1CC=CC1	47.4 ± 0.4	+15.4 ± 0.4

Reactions of C1=CCC=C1.C=CCC(C)=C=O
C=CC[C@]1(C)C(=O)[C@H]2CC=C[C@H]21	14.8 ± 0.5	-27.9 ± 0.5
C=CCC(=C=O)CC1C=CCC1	49.6 ± 2.1	-19.2 ± 0.5

Reactions of C=[N+]=[N-].CC(=O)CCC=C=O
CC(=O)CC/C=C1/CN=NO1	7.0 ± 0.8	-13.1 ± 0.8
CC(=O)CC/C=C(\[O-])C[N+]#N	9.6 ± 0.8	+7.5 ± 0.8
CC1(CCC=C=O)CN=NO1	17.2 ± 0.8	-7.3 ± 0.8
CC(=O)CC/C=C1\N=NCO1	21.9 ± 0.8	-28.2 ± 0.8
CC(=O)CCC1CN=NC1=O	27.6 ± 0.8	-41.7 ± 0.8